Isomers by computed energy, eV (gas phase, electronic energies; best shapes found)

CC/C=C/C=C/C(C)=O < CC/C=C/C=C\C(C)=O < C/C=C/C=C\CC(C)=O < CC(=O)C/C=C\C1CC1
0.00, 0.07 ± 0.02, 0.11 ± 0.02, 0.58 ± 0.02

C=C(C)/C(=C/CC(C)=O)B(O)O < C/C=C(\B(O)OC(C)=O)C1CC1 < CC(=O)C/C=C(\B(O)O)C1CC1 < C/C(O)=C\C=C(/B(O)O)C1CC1 < C[C@@]1(O)C[C@@H]1C(B(O)O)=C1CC1
0.00, 0.10 ± 0.04, 0.33 ± 0.04, 0.76 ± 0.04, 1.52 ± 0.04

COC1CCN2CC1C2 < CO[C@@H]1C2CN(C2)[C@@H]1C < C=CC(OC)C1CNC1
0.00, 0.15 ± 0.03, 0.36 ± 0.03

N/C=C/C=C/C(F)F < N=CC/C=C/C(F)F < NC/C=C/C=C(F)F < NC/C=C\C=C(F)F < N[C@@H]1C=C[C@H]1C(F)F
0.00, 0.25 ± 0.02, 0.50 ± 0.02, 0.56 ± 0.02, 0.69 ± 0.02

CC(C)(C)/C=C/C=C/N < CC(C)(C)[C@@H]1C=C[C@H]1N < CC1(C)CC1/C=C\CN < CC(C)(C)/C=C/[C-]=C/[NH3+]
0.00, 0.67 ± 0.03, 0.73 ± 0.03, 3.00 ± 0.03

C=C/C=C(\CCF)c1cccs1 < CC/C=C(/C=C/F)c1cccs1 < FC/C=C(/c1cccs1)C1CC1 < F/C=C/C(=C1\CC=CS1)C1CC1
0.00, 0.09 ± 0.04, 0.51 ± 0.04, 1.19 ± 0.04